Calculated reaction path (gas phase, electronic energies; machine-learned potential, ±0.6 kcal/mol)

C/N=C(/C)OC(F)(F)F → C=C(NC)OC(F)(F)F ([1,3] hydrogen shift)

15
reactant, positions in Å
C -1.10 -1.11 0.89
C -0.28 -0.41 -0.15
N -0.38 -0.66 -1.38
C 0.44 0.03 -2.35
O 0.67 0.54 0.27
C 0.65 1.09 1.50
F 1.59 2.02 1.53
F -0.51 1.67 1.78
F 0.91 0.21 2.46
H -1.66 -0.41 1.49
H -0.46 -1.69 1.55
H -1.78 -1.77 0.36
H 0.75 -0.69 -3.11
H -0.17 0.78 -2.84
H 1.32 0.51 -1.93

15
transition state, 66.5 kcal/mol above the reactant
C -1.10 -1.05 0.93
C -0.14 -0.40 0.09
N -0.36 -0.72 -1.15
C 0.05 0.07 -2.30
O 0.94 0.39 0.37
C 1.02 0.96 1.61
F 2.08 1.74 1.60
F -0.05 1.68 1.90
F 1.18 0.05 2.56
H -2.05 -0.54 0.92
H -0.81 -1.41 1.90
H -1.22 -1.47 -0.56
H 0.30 -0.59 -3.13
H -0.76 0.73 -2.62
H 0.92 0.68 -2.06

15
product, 10.1 kcal/mol relative to the reactant
C -1.11 -0.94 1.06
C -0.21 -0.56 0.16
N -0.24 -0.83 -1.20
C -0.06 0.28 -2.13
O 0.97 0.12 0.43
C 1.11 0.82 1.57
F 2.25 1.48 1.49
F 0.13 1.70 1.76
F 1.16 0.04 2.65
H -2.02 -1.41 0.72
H -0.95 -0.83 2.12
H -1.04 -1.41 -1.42
H -0.14 -0.11 -3.14
H -0.80 1.07 -1.99
H 0.93 0.70 -2.01

Changing bonds at start, saddle and product (Å; atoms numbered as listed): C1-H12 1.08, 1.55, 2.53; N3-H12 2.49, 1.28, 1.01